Easiest reactions found, calculated (electronic energies, gas phase; products apart; closed-shell steps only; from a machine-learned potential)

Start: CN1CCPCO1
- C=NCCPCO: ΔE -19 ± 1 kcal/mol   activation energy 56 ± 2 kcal/mol
- C=PCCN(C)O: ΔE 11 ± 1 kcal/mol   activation energy 59 ± 1 kcal/mol
- CNC1CPCO1: ΔE -32 ± 1 kcal/mol   activation energy 80 ± 1 kcal/mol

---

Start: C#CC(Cl)(CCC)OC
- C#C/C(=C/CC)OC.Cl: ΔE 17 ± 1 kcal/mol   activation energy 36 ± 1 kcal/mol
- C=C=C(Cl)CCC.C=O: ΔE 11 ± 1 kcal/mol   activation energy 51 ± 1 kcal/mol
- CCCC1=C(Cl)CCO1: ΔE -35 ± 1 kcal/mol   activation energy 63 ± 1 kcal/mol
- CCCC(Cl)=C=COC: ΔE -2 ± 1 kcal/mol   activation energy 72 ± 1 kcal/mol

---

Start: CO[C@@](C)(O)C[C@@H](O)Cl
- CC(=O)CC(O)Cl.CO: ΔE 9 ± 1 kcal/mol   activation energy 42 ± 1 kcal/mol
- C.COC(=O)CC(O)Cl: ΔE -7 ± 1 kcal/mol   activation energy 81 ± 1 kcal/mol
- COC(C)(C)O.O=CCl: ΔE 12 ± 1 kcal/mol   activation energy 95 ± 1 kcal/mol

---

Start: C=CC(/N=C\NC)=N\C
- C=C/C(=N/C=N\C)NC: ΔE 7 ± 1 kcal/mol   activation energy 40 ± 1 kcal/mol
- C=C/C(=N/C=N)N(C)C: ΔE 10 ± 1 kcal/mol   activation energy 75 ± 1 kcal/mol